Calculated reactions, lowest barriers found (gas phase, electronic energies; relative to the pair in contact; products in contact)

Start: COCOCC1CC1.O=[N+]=O
1. CO/C=[O+]/CC1CC1.O=NO; Ea = 33 ± 2 kcal/mol, reaction energy -45 ± 1 kcal/mol  (hydrogen transfer between molecules)


Start: CC#[O+].COCOCC1CO1
1. COCOCC1(C(C)=O)C[OH+]1; Ea = 50 ± 1 kcal/mol, reaction energy -20 ± 1 kcal/mol  (addition)


Start: C=C(C)COCOC.C[O-]
1. C=C(C)COC[O-].COC; Ea = 15 ± 1 kcal/mol, reaction energy -17 ± 1 kcal/mol  (substitution at carbon)
2. C=C(C)C[O-].COCOC; Ea = 20 ± 1 kcal/mol, reaction energy -18 ± 1 kcal/mol  (substitution at carbon)
3. C=C([CH2-])C.CO.COC=O; Ea = 29 ± 1 kcal/mol, reaction energy -24 ± 1 kcal/mol  (loss of methanol)
4. C=C(C)COC=O.CO.[CH3-]; Ea = 44 ± 2 kcal/mol, reaction energy -2 ± 1 kcal/mol  (loss of methanol)
5. C.C=C(C)COC=O.C[O-]; Ea = 44 ± 2 kcal/mol, reaction energy -40 ± 1 kcal/mol  (loss of methane)
6. C=C(C)COCC[O-].CO; Ea = 50 ± 1 kcal/mol, reaction energy -18 ± 1 kcal/mol


Start: COCOCc1ccc(Cl)cc1.[OH-]
1. COCOCc1[c-]cc(Cl)cc1.O; Ea = 8 ± 1 kcal/mol, reaction energy +7 ± 1 kcal/mol  (hydrogen transfer between molecules)
2. COCOCc1c[c-]c(Cl)cc1.O; Ea = 13 ± 1 kcal/mol, reaction energy +6 ± 1 kcal/mol  (hydrogen transfer between molecules)
3. COCOC[O-].Clc1ccccc1; Ea = 90 ± 1 kcal/mol, reaction energy -5 ± 1 kcal/mol


Start: CC#CCOCOC.C[O-]
1. CO.[CH2-]C#CCOCOC; Ea = 3 ± 1 kcal/mol, reaction energy -4 ± 1 kcal/mol  (hydrogen transfer between molecules)
2. CO.C[C-]=C=COCOC; Ea = 7 ± 1 kcal/mol, reaction energy +5 ± 1 kcal/mol  (hydrogen transfer between molecules)
3. COCOC/[C-]=C(/C)OC; Ea = 11 ± 1 kcal/mol, reaction energy 0 ± 1 kcal/mol  (addition)
4. C/[C-]=C(/COCOC)OC; Ea = 12 ± 1 kcal/mol, reaction energy 0 ± 1 kcal/mol  (addition)
5. CC#CCOC[O-].COC; Ea = 24 ± 1 kcal/mol, reaction energy -7 ± 1 kcal/mol  (substitution at carbon)
6. CC#CCOC=O.CO.[CH3-]; Ea = 39 ± 1 kcal/mol, reaction energy +11 ± 1 kcal/mol  (loss of methanol)
7. COC.[C-]#CCOCOC; Ea = 44 ± 1 kcal/mol, reaction energy +13 ± 1 kcal/mol  (substitution at carbon)


Start: COCOCCl.O=N[O-]
1. COCOCON=O.[Cl-]; Ea = 11 ± 1 kcal/mol, reaction energy -6 ± 1 kcal/mol  (substitution at carbon)
2. C=O.C=O.CON=O.[Cl-]; Ea = 37 ± 1 kcal/mol, reaction energy +6 ± 1 kcal/mol
3. C=O.COCON=O.[Cl-]; Ea = 45 ± 1 kcal/mol, reaction energy +1 ± 1 kcal/mol  (loss of chloride)
4. COC[O-].O=NOCCl; Ea = 50 ± 1 kcal/mol, reaction energy +29 ± 1 kcal/mol  (substitution at carbon)


Start: COCOC.[Br-]
1. CBr.COC[O-]; Ea = 40 ± 1 kcal/mol, reaction energy +37 ± 1 kcal/mol  (substitution at carbon)


Start: C=[N+]([O-])[O-].O=C/C=C/c1ccncc1
1. O=CC(C=C1C=C[N-]C=C1)C[N+](=O)[O-]; Ea = 10 ± 1 kcal/mol, reaction energy -7 ± 1 kcal/mol  (addition)
2. [CH2-][N+](=O)OC(C=O)C=C1C=C[N-]C=C1; Ea = 21 ± 1 kcal/mol, reaction energy +19 ± 1 kcal/mol  (addition)